Calculated relative energies of isomers, kJ/mol (gas phase, no zero-point energy; best shapes found; from a machine-learned potential, ±3 kJ/mol)

isomer,energy
OCCCc1ccc(Cl)cc1,0
ClC1=C[C@@H]2OCCC[C@H]2C=C1,92
ClC1=CCC2(C=C1)CCCO2,96

isomer,energy
C=C(C)CCCOC(F)(F)F,0
C/C=C/CCCOC(F)(F)F,3
CC/C=C/CCOC(F)(F)F,5
C=CCCCCOC(F)(F)F,12
FC(F)(F)OCCCC1CC1,33

isomer,energy
Sc1cnco1,0
S=C1CN=CO1,8
[S-]c1c[nH+]co1,71
[C-]#[N+]CC(O)=S,80

isomer,energy
C[C@@H](Br)C(=S)C[C@]1(CO)C=N1,0
C=C(S[C@@H]1C(=N)[C@@H]1O)[C@@H](C)Br,10
C=C(S[C@@H]1N=C1CO)[C@@H](C)Br,11
C[C@@H](Br)[C@]1(C)S[C@H]2/C(=C/O)N21,18
CC(Br)C(=S)CN1C=C1CO,149

isomer,energy
FCC1=NN=CNC1,0
FCC1C=NC=NN1,5
FCN1C=NN=CC1,11
FCC1CN=CN=N1,49
FC[C@@H]1[C@H]2NC=NN12,73
C=N/C=N\N=C\CF,91

isomer,energy
COC[SiH2]/N=C/O,0
COC[SiH2]C(N)=O,22
COC[SiH2]C(=N)O,60
COC/[SiH]=C(\N)O,186

isomer,energy
O=C(O)CCCOP(=O)(O)O,0
O=C(O)CCCOP(=O)([O-])[OH2+],122
OC1=CCCOP(O)(O)(O)O1,184

isomer,energy
CC[C@@H]1N[C@@H](CN)O[C@@H]1O,0
CC[C@@H](C=O)N[C@H](O)CN,29
C/C=C/[C@@H](O)O[C@@H](N)CN,48
CC[C@@H]1N[C-](C[NH3+])O[C@@H]1O,288

isomer,energy
CB(N)[C@@H]1O[SiH2]C[C@]1(C)N,0
CB(N[SiH3])C(=O)C(C)(C)N,95
CB(N)C(=O)C(C)(N)C[SiH3],147
CB1N[C@@]1(O)[C@@](C)(N)C[SiH3],302
[CH2-]C([NH3+])(C[SiH3])C(=O)B(C)N,386

isomer,energy
C/C=C/CCCC#N,0
CC/C=C/CCC#N,2
C=CCCCCC#N,9
N#CCCCC1CC1,32
N=C1CCC1C1CC1,122
N=C=CCCC1CC1,148